Calculated barriers (electronic energies, gas phase; relative to separate molecules; closed-shell steps only)

{
 "reactant": "CC(=O)/C=C/F",
 "reactions_kcal_mol": [
  {
   "product": "CC1=CC(F)O1",
   "barrier": 43.6,
   "error": 0.4,
   "type": "ring closure (ring of 4)"
  },
  {
   "product": "CC(O)=C=CF",
   "barrier": 66.5,
   "error": 0.4,
   "type": "[1,3] hydrogen shift"
  },
  {
   "product": "C=C(O)/C=C/F",
   "barrier": 67.2,
   "error": 0.4,
   "type": "[1,3] hydrogen shift"
  },
  {
   "product": "O=C1CC(F)C1",
   "barrier": 83.3,
   "error": 0.4
  }
 ]
}


{
 "reactant": "CC(=O)/C=C/c1ccc(C)cc1.O",
 "reactions_kcal_mol": [
  {
   "product": "CC(=O)C(O)Cc1ccc(C)cc1",
   "barrier": 63.7,
   "error": 0.5,
   "type": "addition"
  },
  {
   "product": "CC(=O)/C=C/C1=CC=C(C)C(O)C1",
   "barrier": 70.4,
   "error": 0.5,
   "type": "addition"
  }
 ]
}


{
 "reactant": "CCC(O)(NC)OC",
 "reactions_kcal_mol": [
  {
   "product": "CCC(=O)NC.CO",
   "barrier": 33.1,
   "error": 0.6,
   "type": "loss of methanol"
  },
  {
   "product": "CCC(=O)OC.CN",
   "barrier": 35.8,
   "error": 0.6,
   "type": "loss of methylamine"
  },
  {
   "product": "CC/C(=N\\C)OC.O",
   "barrier": 46.0,
   "error": 0.6,
   "type": "loss of water"
  },
  {
   "product": "CC/C(=N/C)OC.O",
   "barrier": 46.8,
   "error": 0.6,
   "type": "loss of water"
  },
  {
   "product": "C/C=C(\\NC)OC.O",
   "barrier": 53.9,
   "error": 0.6,
   "type": "loss of water"
  },
  {
   "product": "CC.CNC(=O)OC",
   "barrier": 71.8,
   "error": 0.6,
   "type": "loss of ethane"
  }
 ]
}


{
 "reactant": "COC(S)(SC)C(=N)F",
 "reactions_kcal_mol": [
  {
   "product": "COC(=S)C(=N)F.CS",
   "barrier": 33.4,
   "error": 0.6,
   "type": "loss of methanethiol"
  },
  {
   "product": "CO.CSC(=S)C(=N)F",
   "barrier": 40.4,
   "error": 0.6,
   "type": "loss of methanol"
  },
  {
   "product": "COC1(SC)SC1=N.F",
   "barrier": 43.7,
   "error": 0.7,
   "type": "loss of hydrogen fluoride"
  },
  {
   "product": "CO[C@]1(SC)S[C@]1(N)F",
   "barrier": 55.7,
   "error": 0.6
  },
  {
   "product": "COC(=S)SC.N=CF",
   "barrier": 70.7,
   "error": 0.7
  },
  {
   "product": "COC.N=C(F)C(=S)S",
   "barrier": 75.3,
   "error": 0.6
  }
 ]
}


{
 "reactant": "C#CCC(O)(C#N)Cc1cccs1",
 "reactions_kcal_mol": [
  {
   "product": "C=C=CN=C=C(O)Cc1cccs1",
   "barrier": 55.5,
   "error": 0.9,
   "type": "[3,3] sigmatropic shift"
  },
  {
   "product": "C#CCC(O)=C=NC1C=CSC1=C",
   "barrier": 64.2,
   "error": 0.9,
   "type": "[3,3] sigmatropic shift"
  },
  {
   "product": "C=C1CC(C#N)(Cc2cccs2)O1",
   "barrier": 76.0,
   "error": 1.0
  },
  {
   "product": "C#CC.N#CC(=O)Cc1cccs1",
   "barrier": 92.8,
   "error": 0.9
  },
  {
   "product": "C#CCC(=O)C#N.Cc1cccs1",
   "barrier": 94.4,
   "error": 0.9
  }
 ]
}


{
 "reactant": "CC(=O)NCC(O)(C#N)C(C)(C)C",
 "reactions_kcal_mol": [
  {
   "product": "C=C(C)C.CC(=O)NCC(O)=C=N",
   "barrier": 75.5,
   "error": 0.9
  },
  {
   "product": "C=N.CC(=O)N=C=C(O)C(C)(C)C",
   "barrier": 81.7,
   "error": 0.9
  },
  {
   "product": "C.CC(C)(C)C(O)(C#N)CN=C=O",
   "barrier": 89.3,
   "error": 0.9,
   "type": "loss of methane"
  }
 ]
}


{
 "reactant": "C=CC(=O)CCCl.C=P",
 "reactions_kcal_mol": [
  {
   "product": "ClCCC1=CCPCO1",
   "barrier": 12.7,
   "error": 0.6,
   "type": "[4+2] cycloaddition"
  },
  {
   "product": "C=PC/C=C(\\O)CCCl",
   "barrier": 30.0,
   "error": 0.7,
   "type": "addition"
  },
  {
   "product": "C=PC(C)C(=O)CCCl",
   "barrier": 30.3,
   "error": 0.7,
   "type": "addition"
  },
  {
   "product": "C=C/C(=C/CCl)OCP",
   "barrier": 31.9,
   "error": 0.6,
   "type": "addition"
  },
  {
   "product": "C=C=C(CCCl)OPC",
   "barrier": 35.3,
   "error": 0.6,
   "type": "addition"
  }
 ]
}


{
 "reactant": "C=C(CC)[SiH]1CSCC1=O",
 "reactions_kcal_mol": [
  {
   "product": "C=CCC.[O-]C1=[Si]2C[S+]2C1",
   "barrier": 64.9,
   "error": 0.7
  },
  {
   "product": "CC[C@H]1C[Si@@]12CSCC2=O",
   "barrier": 72.0,
   "error": 2.1
  },
  {
   "product": "C=C(CC)[SiH](C=S)C(C)=O",
   "barrier": 77.8,
   "error": 2.1
  },
  {
   "product": "C=C(CC)[Si](=C=O)CSC",
   "barrier": 78.4,
   "error": 0.7
  },
  {
   "product": "C/C=C1\\CO[C@H]2CSC[Si@H]12",
   "barrier": 81.9,
   "error": 0.7
  },
  {
   "product": "C=C1CC[C@]2(O)CSC[Si@H]12",
   "barrier": 83.3,
   "error": 0.7
  }
 ]
}